Isomers by computed energy, kcal/mol (electronic energies, gas phase; best shapes found; from a machine-learned potential, ±0.6 kcal/mol)

| isomer | energy |
|---|---|
| C=CC#CNC(C)S | 0.0 |
| CC=C=C=NC(C)S | 1.3 |
| CC1NC#CCCS1 | 2.6 |
| C=CC1=CN1C(C)S | 32.3 |

---

| isomer | energy |
|---|---|
| COCCC(=O)Cc1ccccc1 | 0.0 |
| CO/C=C\C(O)Cc1ccccc1 | 10.7 |
| COC[C@@H]1O[C@H]1Cc1ccccc1 | 23.6 |

---

| isomer | energy |
|---|---|
| CN(C)CC(=O)CF | 0.0 |
| CN(C)C(C=O)CF | 3.1 |
| CN(C)/C=C(/O)CF | 8.2 |
| CN(C)C(O)/C=C\F | 9.9 |
| CN(C)[C@@H]1O[C@@H]1CF | 18.6 |

---

| isomer | energy |
|---|---|
| O=C(CCCl)c1ccncc1 | 0.0 |
| O=C(CCl)Cc1ccncc1 | 2.6 |
| OC(/C=C\Cl)c1ccncc1 | 16.9 |
| OC(/C=C/Cl)c1ccncc1 | 17.2 |
| ClC[C@@H]1O[C@H]1c1ccncc1 | 24.8 |
| O=C(/C=C1/C=CN=CC1)CCl | 27.4 |

---

| isomer | energy |
|---|---|
| C=CC(C)Cc1noc(C)n1 | 0.0 |
| C=CC(C)CC1=NOC(=C)N1 | 25.0 |
| C=CC(C)CC1=N[OH+]C(=C)[N-]1 | 68.0 |

---

| isomer | energy |
|---|---|
| C=C(CN)/N=C/C | 0.0 |
| CC1CC(CN)=N1 | 4.7 |
| CC1C/C(=C\N)N1 | 8.7 |
| C[C@@H]1C[C@@]2(CN2)N1 | 21.0 |

---

| isomer | energy |
|---|---|
| N=C1C=CC(Cl)C1 | 0.0 |
| ClC1C=CN=CC1 | 5.9 |
| ClC1=CCNC=C1 | 7.6 |
| NC1C=CC(Cl)=C1 | 10.8 |
| ClC1=C[C@@H]2N[C@@H]2C1 | 21.7 |
| C=C(Cl)/C=C\C=N | 22.7 |
| ClC1=C[CH-][NH+]=CC1 | 28.3 |

---

| isomer | energy |
|---|---|
| N#C[C@@H]1OC(=O)[C@@H]1O | 0.0 |
| N#C[C@@H]1O[C@@H]1C(=O)O | 3.0 |
| N=C1OC(=O)[C@H]2O[C@@H]12 | 3.7 |
| N#CC1OC1=C(O)O | 41.7 |

---

| isomer | energy |
|---|---|
| CC(=O)OC(=O)CS(C)(=O)=O | 0.0 |
| CC(=O)OC(C=O)S(C)(=O)=O | 17.3 |
| CC(=O)O[C@@H]1O[C@H]1S(C)(=O)=O | 33.5 |
| C=C(O)O[C@@H]1O[C@H]1S(C)(=O)=O | 59.3 |
| C=S(=O)(O)C1OC1OC(C)=O | 80.3 |
| CC(=O)OC1OC1=S(C)(=O)O | 86.0 |

---

| isomer | energy |
|---|---|
| CC(=O)[C@@H]1O[C@H]1c1ccc(C)cc1 | 0.0 |
| Cc1ccc(C(=O)CC2CO2)cc1 | 2.3 |
| Cc1ccc([C@@H]2O[C@H]2CC=O)cc1 | 6.6 |
| Cc1ccc(C2O/C2=C\CO)cc1 | 24.2 |
| Cc1ccc([C@@H]2O[C@H]2[C@@H]2CO2)cc1 | 28.9 |
| CC1=CC/C(=C\C(=O)C2CO2)C=C1 | 29.9 |